Computed reactions, easiest found (gas phase, electronic energies; products apart; closed-shell steps only)

From COCP1CO1

| product | barrier (kcal/mol) | reaction energy (kcal/mol) | kind |
|---|---|---|---|
| [CH2-]/[O+]=P\COC | 41.9 ± 2.0 | +31.6 ± 2.0 | ring opening |
| C=[P+]([O-])COC | 42.1 ± 2.1 | -13.4 ± 0.4 | ring opening |
| CO/C=P/CO | 58.1 ± 0.5 | +5.2 ± 0.4 |  |
| COCPC=O | 60.0 ± 2.1 | -2.1 ± 0.4 |  |
| CO/C=P\CO | 60.0 ± 0.4 | +3.0 ± 0.4 |  |

From CCCC(F)CC

| product | barrier (kcal/mol) | reaction energy (kcal/mol) | kind |
|---|---|---|---|
| CC/C=C/CC.F | 59.6 ± 0.5 | +15.5 ± 0.5 | loss of hydrogen fluoride |
| C/C=C/CCC.F | 61.2 ± 0.5 | +15.1 ± 0.5 | loss of hydrogen fluoride |
| CC[C@H]1C[C@H]1C.F | 80.8 ± 0.5 | +22.4 ± 0.5 | loss of hydrogen fluoride |

From CC1(Cl)OCCNCO1

| product | barrier (kcal/mol) | reaction energy (kcal/mol) | kind |
|---|---|---|---|
| C=NCCOC(C)(O)Cl | 37.4 ± 0.6 | +8.1 ± 0.7 |  |
| C=CNCOC(C)(O)Cl | 71.4 ± 0.6 | +4.7 ± 0.7 |  |
| C=C(Cl)OCCNCO | 74.5 ± 0.6 | +22.6 ± 0.7 |  |
| CC1(Cl)O[CH-]C[NH2+]CO1 | 75.7 ± 0.6 | +73.5 ± 0.6 | hydrogen shift |

From C=C1CBCC=C1N

| product | barrier (kcal/mol) | reaction energy (kcal/mol) | kind |
|---|---|---|---|
| CC12CB1CC=C2N | 47.8 ± 0.6 | +30.1 ± 0.6 |  |
| C=C1C=[BH-]CCC1=[NH2+] | 56.1 ± 0.6 | +22.4 ± 0.6 | hydrogen shift |
| CC1=C(N)C=CBC1 | 56.2 ± 0.6 | -7.2 ± 0.6 | [1,5] hydrogen shift |
| C[C@]12CBC[C@H]1C2=N | 65.4 ± 2.1 | +24.3 ± 0.6 |  |
| C=C1CBC[C-]=C1[NH3+] | 73.0 ± 0.6 | +68.1 ± 0.6 | [1,3] hydrogen shift |

From C=CC1C=NC(C)=C1O

| product | barrier (kcal/mol) | reaction energy (kcal/mol) | kind |
|---|---|---|---|
| C=CC1=C(O)C(C)=NC1 | 28.1 ± 0.6 | -10.4 ± 0.6 | [1,5] hydrogen shift |
| C=CC1=CN=C(C)C1O | 31.5 ± 0.6 | -2.0 ± 0.6 | [1,5] hydrogen shift |
| C=CC1C=C(O)C(C)=N1 | 31.9 ± 0.7 | -5.3 ± 0.6 | [1,5] shift of a group |
| CC1=N[C@H]2[C@H](C)[C@H]2C1=O | 36.9 ± 0.6 | -9.7 ± 0.6 |  |
| CC1=N[C@H]2[C@@H](C)[C@H]2C1=O | 45.6 ± 0.6 | -7.9 ± 0.6 |  |
| CC1=N[C@H]2CC[C@H]2C1=O | 62.6 ± 2.1 | -12.1 ± 0.6 |  |

From O=P(O)(O)OCC(O)O

| product | barrier (kcal/mol) | reaction energy (kcal/mol) | kind |
|---|---|---|---|
| OC1COP(O)(O)(O)O1 | 25.1 ± 0.6 | +10.5 ± 0.6 |  |
| O.O=CCOP(=O)(O)O | 51.9 ± 0.6 | +13.5 ± 0.6 | loss of water |
| OC(O)C1OP1(O)(O)O | 62.1 ± 0.7 | +47.0 ± 0.6 |  |
| C=C(O)O.O=P(O)(O)O | 62.2 ± 0.6 | +15.1 ± 0.6 |  |
| O=CCO.O=P(O)(O)O | 64.3 ± 0.6 | +15.8 ± 0.6 |  |
| O.O=P(O)(O)O/C=C\O | 77.2 ± 0.6 | +19.7 ± 0.6 | loss of water |